Calculated relative energies of isomers, kcal/mol (gas phase, electronic energies; best shapes found; ±0.7 kcal/mol)

| isomer | energy |
|---|---|
| O=CN(CS)CC(F)(F)F | 0.0 |
| O=CSCNCC(F)(F)F | 10.1 |
| O=CN(CS)C(F)(F)CF | 12.4 |
| FC(F)(F)C/N=C/OCS | 16.7 |
| O=C[NH+](C[S-])CC(F)(F)F | 46.0 |